Isomers, calculated energies in kcal/mol (gas phase, no zero-point energy; best shapes found; machine-learned potential, ±0.5 kcal/mol)

isomer,energy
CCC1CCCC(=O)C1,0
CCC1C=C(O)CCC1,10
C/C=C/CCCC(C)=O,18
CC/C=C/CCC(C)=O,19
CCCC(C=C=O)CC,25
CCC(C)CCC=C=O,27
C=CCC(CC)CC=O,28
C=C(O)CC/C=C/CC,31
C=CC(CC)CC(=C)O,32

isomer,energy
N#CC(=N)CCl,0
N=C=C/N=C/Cl,27
C=NC(Cl)=C=N,31
C=N[C]C(=N)Cl,46
N=C=C=NCCl,47
N=C[C]/N=C\Cl,52

isomer,energy
O=CC1=C/C(=C/CO)NC1,0
C=C(C=O)C=C=NCCO,21
C/C(C=O)=C\C1=NC1CO,31
C=C(C=O)/C=C1\NC1CO,36
C=C1[C@H](C2=N[C@@H]2CO)[C@@H]1O,65

isomer,energy
CC1=C(CPN)CCO1,0
CCO/C(C)=C\C=P\N,12
CCOC(C)=C=CPN,31